Lowest calculated barriers found (gas phase, no zero-point energy; relative to separate molecules; from a machine-learned potential, ±0.8 kcal/mol)

Reactions of C=CC(=C)C.[N-]=[N+]=CC(F)F
  C=C(C)[C@H]1C[C@H](C(F)F)N=N1   barrier 14.8 kcal/mol; ΔE = -36.2 kcal/mol  ([3+2] cycloaddition)
  C=C[C@]1(C)C[C@H](C(F)F)N=N1   barrier 17.8 kcal/mol; ΔE = -35.7 kcal/mol  ([3+2] cycloaddition)
  C=C[C@]1(C)CN=N[C@H]1C(F)F   barrier 19.3 kcal/mol; ΔE = -31.9 kcal/mol  ([3+2] cycloaddition)
  C=CC(C)(C)[N-][N+]#CC(F)F   barrier 37.0 kcal/mol; ΔE = 7.1 kcal/mol  (addition)
  C=CC1(C)CN1/N=C\C(F)F   barrier 37.4 kcal/mol; ΔE = -3.2 kcal/mol  ([2+1] cycloaddition)